Computed activation energies (gas phase, electronic energies; relative to separate molecules; closed-shell steps only)

Reactions of CC1=C(N)SCO1

| product | barrier (kcal/mol) | kind |
|---|---|---|
| CC1(C(N)=S)CO1 | 53.6 ± 0.5 | [1,3] shift of a group |
| CC(=C=N)OCS | 61.8 ± 0.5 |  |
| C=C1OCSC1=N.[H][H] | 64.8 ± 0.5 | loss of hydrogen |
| C=C=C(N)SCO | 86.5 ± 0.5 |  |

---

Reactions of C[C@H]1COC[C@H](C)S1

| product | barrier (kcal/mol) | kind |
|---|---|---|
| C=CCOCC(C)S | 76.1 ± 0.6 |  |
| C/C=C/OCC(C)S | 77.0 ± 2.1 |  |
| C=C(C)SC(C)CO | 79.8 ± 0.6 |  |
| CC[C@H]1OC[C@H](C)S1 | 106.4 ± 0.6 |  |
| C[C@H]1CC[C@@H](CO)S1 | 108.0 ± 2.1 |  |

---

Reactions of CC1(C2=CCC2)CCC1

| product | barrier (kcal/mol) | kind |
|---|---|---|
| C=CC(=C)C1(C)CCC1 | 37.2 ± 0.4 | ring opening |

---

Reactions of C=CN(C)C=O.O=C1CC1OO

| product | barrier (kcal/mol) | kind |
|---|---|---|
| C[C@H](OO[C@H]1CC1=O)N(C)C=O | 38.6 ± 0.8 | addition |

---

Reactions of COCC(F)(OC)P(C)O

| product | barrier (kcal/mol) | kind |
|---|---|---|
| COCC(C)(OC)P(O)F | 46.6 ± 0.7 |  |
| C=PC(F)(COC)OC.O | 68.7 ± 0.7 | loss of water |
| COCC(O)(F)P(C)OC | 69.0 ± 0.7 |  |
| C.COCC(F)(OC)P=O | 72.6 ± 0.7 | loss of methane |
| CO.CO/C=C(\F)P(C)O | 77.8 ± 0.7 | loss of methanol |
| C=O.COC(C)(F)P(C)O | 88.5 ± 2.1 | loss of formaldehyde |
| C.COC(F)(C=O)P(C)O | 90.0 ± 2.1 | loss of methane |

---

Reactions of N=C=CC1=CCOO1

| product | barrier (kcal/mol) | kind |
|---|---|---|
| N=C=CC(=O)CC=O | 19.4 ± 2.1 |  |
| N=C1C=C2OOCC12 | 37.0 ± 0.6 | ring closure (ring of 4) |
| N#C/C=C1\CCOO1 | 38.9 ± 0.6 | [1,5] hydrogen shift |
| C#CN.O=C=CC=O | 62.7 ± 0.6 |  |